Isomers, calculated energies in kJ/mol (gas phase, no zero-point energy; best shapes found; ±3 kJ/mol)

CB1C=C(C)OCN1O  0
CC#CB(C)N(O)CO  75
C=C=CB(C)N(O)CO  107